Calculated reactions (gas phase, no zero-point energy; relative to separate molecules; closed-shell steps only; ±3 kJ/mol)

reaction, barrier (kJ/mol)
C[C@@H]1NCC2=C(N)[C@@H]21>>C[C@@H]1[NH2+]CC2=C([NH-])[C@@H]21  156
C[C@@H]1NCC2=C(N)[C@@H]21>>C=C1C=C1N.CC=N  185
C[C@@H]1NCC2=C(N)[C@@H]21>>CC1CC(=C=N)CN1  279
C[C@@H]1NCC2=C(N)[C@@H]21>>C=N[C@@H](C)[C@@H]1C=C1N  284
NC(=O)c1ccccn1.[SiH4]>>NC(=O)C1=NCC=CC1[SiH3]  181
NC(=O)c1ccccn1.[SiH4]>>NC(=O)[C@@H]1C=C[C@@H]([SiH3])C=N1  184
NC(=O)c1ccccn1.[SiH4]>>NC(=O)C1=NC([SiH3])C=CC1  187
NC(=O)c1ccccn1.[SiH4]>>NC(=O)C1([SiH3])C=CCC=N1  188
NC(=O)c1ccccn1.[SiH4]>>N/C(O[SiH3])=C1/CC=CC=N1  188
NC(=O)c1ccccn1.[SiH4]>>NC(=O)C1=CCC=CN1[SiH3]  222
NC(=O)c1ccccn1.[SiH4]>>N/C(O)=C1\N=CC=CC1[SiH3]  226
NC(=O)c1ccccn1.[SiH4]>>NC(=O)C1([SiH3])CC=CC=N1  290
C=C(/C=C\C)C(N)O>>C=C/C=C(\C)C(N)O  157
C=C(/C=C\C)C(N)O>>C=C(C=O)/C=C\C.N  185
C=C(/C=C\C)C(N)O>>C[C@@H]1C=C([C@@H](N)O)C1  201
C=C(/C=C\C)C(N)O>>C=C(C=N)/C=C\C.O  220
C=C(/C=C\C)C(N)O>>C=C/C=C\C.NC=O  298
CBC.OB(O)c1ccccn1>>CB(C)N1C=CCC=C1B(O)O  145
CBC.OB(O)c1ccccn1>>CB(C)[C@@H]1C=C[C@@H](B(O)O)N=C1  147
CBC.OB(O)c1ccccn1>>CB(C)C1C=CCC(B(O)O)=N1  158
C#Cc1ccccn1.C1=CCC=C1>>C#CC1=N[C@@H]2C=C[C@H]1[C@@H]1CC=C[C@@H]12  117
C#Cc1ccccn1.C1=CCC=C1>>C#C[C@@]12C=C[C@@H](C=N1)[C@H]1C=CC[C@H]12  122
C#Cc1ccccn1.C1=CCC=C1>>C=C(c1ccccn1)C1C=CC=C1  133
C#Cc1ccccn1.C1=CCC=C1>>C1=C[C@@H]2C=CC[C@@H]2[C@@H]2C=CC=NC=12  148
C#Cc1ccccn1.C1=CCC=C1>>C#Cc1ncccc1C1C=CCC1  199
C=NC(=C)NC(F)F>>FC(F)NC1=NCC1  135
C=NC(=C)NC(F)F>>C=C([N-]CF)/[NH+]=C/F  214
C=NC(=C)NC(F)F>>C=NC(=C)/N=C\F.F  220
C=NC(=C)NC(F)F>>C=NC(=C)/N=C/F.F  232
C=NC(=C)NC(F)F>>C=N/C(C)=N\C(F)F  261
C=NC(=C)NC(F)F>>C=C=NC.N=C(F)F  262
FC1=NC1(F)Br.OCC1N=C1F>>OCC1=N[C@@]1(F)[C@@]1(F)N[C@]1(F)Br  144
FC1=NC1(F)Br.OCC1N=C1F>>FC1=N[C@@H]1CO[C@]1(F)N[C@@]1(F)Br  145
FC1=NC1(F)Br.OCC1N=C1F>>OCC1=N[C@@]1(F)N1[C@@H](F)[C@@]1(F)Br  152
CC[C@@H]1[C@@H](N)[C@H]1OC>>CCCC(C=N)OC  233
CC[C@@H]1[C@@H](N)[C@H]1OC>>CC/C=C(\N)COC  286